Loss of formaldehyde, calculated reaction energy and barrier (electronic energies, gas phase; products apart; closed-shell steps only; from a machine-learned potential, ±0.6 kcal/mol)

reaction energy, barrier in kcal/mol
CCCC(C)(C#N)OC>>C=O.CCCC(C)=C=N  36.5  61.0
C=C(C)/C=C(\Cl)NOC>>C=C(C)CC(=N)Cl.C=O  -30.8  31.8
CN1CCNOC1>>C=O.CNCC=N  -6.7  77.2
C=C(C)C(N)(O)CCO>>C=C(C)C(C)(N)O.C=O  18.2  92.1
COC1(C)C(=N)C1=S>>C=O.CC1=C(S)C1=N  1.7  43.1
COC(N)(CN)C(C)=O>>C/C(O)=C(/N)CN.C=O  21.0  49.6